Calculated reactions, lowest barriers found (gas phase, electronic energies; products apart; closed-shell steps only; machine-learned potential)

reaction, barrier, reaction energy (kJ/mol)
C[C@@H](/C=C\O)S[C@H](C)S -> C/C=C/C=O.CC(S)S | 144 ± 3 | 60 ± 3
C[C@@H](/C=C\O)S[C@H](C)S -> CC(S)/C=C\O.CC=S | 190 ± 3 | 92 ± 3
C[C@@H](/C=C\O)S[C@H](C)S -> C.CC(S)S/C=C/C=O | 270 ± 3 | 49 ± 3
C[C@@H](/C=C\O)S[C@H](C)S -> C[C@@H](CC=O)S[C@H](C)S | 291 ± 3 | -21 ± 3
F[C@H]1C[C@@H]2C=NCN2S1 -> C1=CC2C=NCN2S1.F | 225 ± 3 | 45 ± 3
F[C@H]1C[C@@H]2C=NCN2S1 -> CC(F)Sn1ccnc1 | 234 ± 3 | -52 ± 3
F[C@H]1C[C@@H]2C=NCN2S1 -> FC(S)CC1=NCN=C1 | 278 ± 3 | -42 ± 3
F[C@H]1C[C@@H]2C=NCN2S1 -> C=NCC1=NSC(F)C1 | 292 ± 3 | 10 ± 3
F[C@H]1C[C@@H]2C=NCN2S1 -> F/C=C/C1C=NCN1S | 320 ± 9 | 77 ± 3
F[C@H]1C[C@@H]2C=NCN2S1 -> F[C@H]1C[C@@H]2[C]NCN2S1 | 340 ± 3 | 142 ± 3
C/C=C/COC=O -> C=CCC.O=C=O | 216 ± 1 | -74 ± 1
C/C=C/COC=O -> C=C=CC.O=CO | 276 ± 1 | 109 ± 1
C/C=C/COC=O -> C/C=C/CO.[C-]#[O+] | 303 ± 1 | 52 ± 1
NC1=C(C(N)N=O)CO1 -> C=C(C(N)=O)C(N)N=O | 95 ± 3 | -151 ± 3
NC1=C(C(N)N=O)CO1 -> N[C@H]1C2=CO[C@]2(N)N1O | 190 ± 3 | 147 ± 3
NC1=C(C(N)N=O)CO1 -> N[C@H]1NO[C@@]2(N)OC=C12 | 248 ± 3 | 6 ± 3
NC1=C(C(N)N=O)CO1 -> C=O.NC#CC(N)N=O | 258 ± 3 | 143 ± 3
NC1=C(C(N)N=O)CO1 -> NC1=C(/C(N)=N\O)CO1 | 262 ± 3 | -113 ± 3
C#CC(C)(Cl)C(C)(C)N -> C=C=C(C)Cl.CC(C)=N | 195 ± 3 | 67 ± 3
C#CC(C)(Cl)C(C)(C)N -> C=C1NC(C)(C)C1(C)Cl | 296 ± 3 | -54 ± 3
C#CC(C)(Cl)C(C)(C)N -> CC1(C)NC[C-]2[Cl+]C21C | 331 ± 9 | 163 ± 3
C#CC(C)(Cl)C(C)(C)N -> C.C#CC(C)(Cl)C(C)=N | 432 ± 3 | 68 ± 3
C=CCC(C)/C(C)=C\O -> C=CCC(O)/C(C)=C\C | 162 ± 2 | 2 ± 2
C=CCC(C)/C(C)=C\O -> C[C@H]1CCC[C@]1(C)C=O | 170 ± 2 | -110 ± 2
C=CCC(C)/C(C)=C\O -> C=CCC(O)/C(C)=C/C | 183 ± 2 | 0 ± 2
C=CCC(C)/C(C)=C\O -> C/C=C(\C)C=O.C=CC | 258 ± 2 | 35 ± 2
C=CCC(C)/C(C)=C\O -> C=CC[C@H](C)[C@H](C)C=O | 277 ± 2 | -29 ± 2
CNC(C)(C)C1CO1 -> CNC(C)(C)CC=O | 245 ± 9 | -86 ± 2
CNC(C)(C)C1CO1 -> CNC(C)(C)C(C)=O | 263 ± 9 | -116 ± 2
C=C(C)C(F)(Cl)C(=O)SCC -> C=C.C=C(C)C(F)(Cl)C(O)=S | 230 ± 3 | 137 ± 3
C=C(C)C(F)(Cl)C(=O)SCC -> C=C1C[C@](O)(SCC)[C@@]1(F)Cl | 278 ± 3 | 93 ± 3
C=C(C)C(F)(Cl)C(=O)SCC -> CCSC/C(C)=C(\F)Cl.[C-]#[O+] | 304 ± 9 | 40 ± 3
C=C(C)C(F)(Cl)C(=O)SCC -> C=C.C=C(C)C(F)(Cl)C(=O)S | 311 ± 3 | 120 ± 3
C=C(C)C(F)(Cl)C(=O)SCC -> C=C(Cl)C(C)(F)C(=O)SCC | 403 ± 3 | -10 ± 3
CC1CC(N=O)=CCN1 -> C[C@H]1CC2=NO[C@@H]2CN1 | 166 ± 3 | 14 ± 3
CC1CC(N=O)=CCN1 -> C=C(CC/N=C/C)N=O | 303 ± 3 | 68 ± 3
CC1CC(N=O)=CCN1 -> CC1C=C(N=O)[CH-]C[NH2+]1 | 303 ± 3 | 218 ± 3
CC1CC(N=O)=CCN1 -> C=C(CC/N=C\C)N=O | 329 ± 3 | 80 ± 3
CC1CC(N=O)=CCN1 -> C[C@H]1C/C(=N\O)[C@@H]2CN12 | 344 ± 9 | 0 ± 3
CC1CC(N=O)=CCN1 -> C=NC(C)CC(=C)N=O | 384 ± 3 | 87 ± 3
CC1CC(N=O)=CCN1 -> C/C=N/C/C=C(\C)N=O | 439 ± 3 | 63 ± 3
CC1=N[C@H](N)[C@@H]1Cl -> CC(=C/Cl)/N=C/N | 118 ± 2 | -46 ± 2
CC1=N[C@H](N)[C@@H]1Cl -> CC(=C\Cl)/N=C\N | 147 ± 2 | -39 ± 2
CC1=N[C@H](N)[C@@H]1Cl -> CC#N.N/C=C\Cl | 229 ± 2 | -12 ± 2
CC1=N[C@H](N)[C@@H]1Cl -> C=C1N=CC1Cl.N | 270 ± 2 | 114 ± 2
CC1=N[C@H](N)[C@@H]1Cl -> C[C@@]1(N)N=C[C@@H]1Cl | 288 ± 2 | 12 ± 2
CC1=N[C@H](N)[C@@H]1Cl -> C=C1N[C@H](N)[C@@H]1Cl | 329 ± 2 | 22 ± 2
CCC/C=C(/CO)C(C)Cl -> C/C=C(/C=C/CC)CO.Cl | 174 ± 3 | 63 ± 3
CCC/C=C(/CO)C(C)Cl -> C=C/C(=C\CCC)CO.Cl | 200 ± 3 | 70 ± 3
CCC/C=C(/CO)C(C)Cl -> CCCC[C@]1([C@@H](C)Cl)CO1 | 307 ± 3 | 33 ± 3
CCC/C=C(/CO)C(C)Cl -> C=O.CCC/C=C/C(C)Cl | 326 ± 9 | 77 ± 3
CCC/C=C(/CO)C(C)Cl -> C=O.CCC/C=C\C(C)Cl | 367 ± 3 | 82 ± 3
C=CC(C)(F)Cl -> C/C(F)=C\CCl | 202 ± 2 | 2 ± 2
C=CC(C)(F)Cl -> C=CC(=C)F.Cl | 212 ± 2 | 72 ± 2
C=CC(C)(F)Cl -> C[C@]1(F)C[C@H]1Cl | 250 ± 9 | 52 ± 2
C=CC(C)(F)Cl -> C=CC(=C)Cl.F | 276 ± 2 | 56 ± 2
C=CC(C)(F)Cl -> C/C(Cl)=C\CF | 277 ± 2 | 15 ± 2
C=CC(C)(F)Cl -> C=C=C(C)Cl.F | 316 ± 2 | 115 ± 2